Calculated relative energies of isomers, kcal/mol (gas phase, no zero-point energy; best shapes found; ±0.7 kcal/mol)

isomer,energy
CC#CCC(=O)NCC(=O)O,0
CC#CC/C(O)=N\CC(=O)O,17
CC#CCC(=O)OC(=O)CN,20
CC1=C=CC(NCC(=O)O)O1,57

isomer,energy
CCC(C)C(=S)/N=C(\N)Cl,0
CCC(C)C(=S)NC(=N)Cl,2
CC[C@H](C)C1=N[C@H](Cl)NS1,8
CC/C(C)=C1/NC(Cl)NS1,18
CC/C(C)=C1\NC(Cl)NS1,18

isomer,energy
CC/C=C(C)/C(C)=[N+](/[O-])SN,0
C=C(/C(C)=C/CC)N(O)SN,8
CCC1CC(N(O)SN)=C1C,9
C=C(/C(C)=C/CC)N(O)[SH]=N,39

isomer,energy
CNC(=O)COC(F)(F)F,0
CNC(F)(F)OCC(=O)F,10
C/N=C(/O)COC(F)(F)F,17
CN/C(O)=C\OC(F)(F)F,28

isomer,energy
CN(C)C1C=CCOC1,0
C=CCC(C=O)N(C)C,1
C[NH+](C)C1[C-]=CCOC1,64
C[NH+](C)C1C=CCO[CH-]1,69

isomer,energy
C[C@@]1(C=O)C=NO[C@H]1Cl,0
C/C(=C/N=O)C(Cl)C=O,23
C[C@]12C=NOO[C@H]1[C@@H]2Cl,73